Computed reactions and their energies (gas phase, electronic energies; relative to separate molecules; products apart, ions in contact; closed-shell steps only)

CC(C=N)S/C(CN)=N/N
1. CC=C=N.NCC(=S)NN; reaction energy 20 ± 1 kcal/mol
2. CC(C=N)S[C]N=N.CN; reaction energy 48 ± 1 kcal/mol

* * *

[N-]=[N+]=NCF
1. N#N.N=CF; reaction energy -58 ± 1 kcal/mol
2. N=N/N=C/F; reaction energy 11 ± 1 kcal/mol
3. C=N/N=N\F; reaction energy 44 ± 1 kcal/mol

* * *

BO.NC(=O)CS
1. NC(CS)OBO; reaction energy -38 ± 1 kcal/mol
2. O=C(CS)N[BH2-][OH2+]; reaction energy -8 ± 1 kcal/mol
3. NC(=O)CSBO.[H][H]; reaction energy -13 ± 1 kcal/mol
4. BOC(N)(O)CS; reaction energy 4 ± 1 kcal/mol
5. BOC(=O)CS.N; reaction energy 10 ± 1 kcal/mol

* * *

C=C1CCC1O
1. C[C@]12CC[C@H]1O2; reaction energy 10 ± 1 kcal/mol
2. OCC1=CCC1; reaction energy 5 ± 1 kcal/mol
3. C=C1C=CC1.O; reaction energy 16 ± 1 kcal/mol
4. C=C(C=O)CC; reaction energy -19 ± 1 kcal/mol

* * *

O=[O+][O-].SCBr
1. O=[S+]CBr.[O-]O; reaction energy -46 ± 2 kcal/mol
2. O=[O+]O.[S-]CBr; reaction energy 2 ± 2 kcal/mol
3. [O-]OO.[SH+]=CBr; reaction energy 12 ± 2 kcal/mol

* * *

C#[N+][O-].Nc1ccc(CS)cc1
1. NC1=CC=C(CS)[C@H]2ON=C[C@@H]12; reaction energy -16 ± 1 kcal/mol

* * *

NN.SCC1CO1
1. NNC(CO)CS; reaction energy -32 ± 1 kcal/mol
2. NNCC(O)CS; reaction energy -34 ± 1 kcal/mol

* * *

C[C@@H]1C[C@@](N)(O)C1
1. CC1CC(=O)C1.N; reaction energy 7 ± 1 kcal/mol
2. CC1CC(=N)C1.O; reaction energy 13 ± 1 kcal/mol
3. CC(C)CC(N)=O; reaction energy -29 ± 1 kcal/mol

* * *

C=CCN=[N+]=[N-].Cl
1. C=CCN=[N+]=N.[Cl-]; reaction energy 35 ± 1 kcal/mol

* * *

FC1CPCS1.[O-]C(F)=C=[NH+]P
1. O=C(F)[C@H](NP)P1CS[C@H](F)C1; reaction energy -61 ± 1 kcal/mol
2. O=C(F)[C@H](NP)P1CS[C@@H](F)C1; reaction energy -61 ± 1 kcal/mol
3. [O-]C(=C=[NH+]P)[PH]1(F)CSC(F)C1; reaction energy -6 ± 1 kcal/mol

* * *

CC(=O)CS.CS
1. CSC(C)(O)CS; reaction energy -14 ± 1 kcal/mol
2. CC(O)(CS)CS; reaction energy -13 ± 1 kcal/mol

* * *

CC(O)CN(C)C(=N)CN
1. C[C@H]1CN(C)[C@@](N)(CN)O1; reaction energy -4 ± 1 kcal/mol
2. C=N.CC(O)CN(C)[C]N; reaction energy 44 ± 1 kcal/mol
3. C/C=C/N(C)C(=N)CN.O; reaction energy 11 ± 1 kcal/mol
4. CC=O.CN(C)C(=N)CN; reaction energy 15 ± 1 kcal/mol
5. C.CN(CC=O)C(=N)CN; reaction energy 12 ± 1 kcal/mol